Ring closure (ring of 4), calculated barrier and reaction energy (electronic energies, gas phase; from a machine-learned potential)

barrier, reaction energy in kJ/mol
CC=C=C(O)/C(=C/C)[SiH2]CO | C/C=C1\C(O)=C([SiH2]CO)C1C | 131 ± 3 | -46 ± 3
CC(=O)/C=C\C=S | CC(=O)C1C=CS1 | 141 ± 2 | 17 ± 2
C=C/C(=C/C)C(=O)C=O | CC1CC=C1C(=O)C=O | 153 ± 2 | 16 ± 2
C/C=C(/CN)N=O | CC1ON=C1CN | 157 ± 2 | -14 ± 2
C=CC(SC)=C(C)C | CSC1=CCC1(C)C | 176 ± 2 | 18 ± 2
C=C/C(=C/O)N=O | O=NC1=CCC1O | 186 ± 2 | 78 ± 9